Computed reactant, transition state and product (electronic energies, gas phase; ±0.02 eV)

C[C@@]1(F)CON[C@@H]1Br → Br.CC1(F)C=NOC1 (loss of hydrogen bromide)

Reactant (Å):
C -0.8 0.6 -1.4
C -0.6 -0.0 -0.1
F -1.8 -0.2 0.5
C 0.2 -1.4 -0.1
O 1.3 -1.2 0.8
N 1.6 0.2 0.6
C 0.4 0.8 0.8
Br -0.2 0.8 2.7
H -1.3 1.5 -1.3
H 0.2 0.8 -1.9
H -1.3 -0.1 -2.1
H 0.6 -1.6 -1.1
H -0.4 -2.2 0.3
H 2.3 0.4 1.4
H 0.4 1.9 0.5

Transition state (Å), 1.17 eV above it:
C -0.9 0.5 -1.5
C -0.5 -0.1 -0.2
F -1.6 -0.3 0.6
C 0.3 -1.4 -0.3
O 1.3 -1.3 0.7
N 1.4 0.1 1.0
C 0.5 0.8 0.6
Br 0.2 1.7 3.2
H -1.5 1.4 -1.3
H -0.1 0.8 -2.1
H -1.6 -0.2 -2.0
H 0.8 -1.4 -1.3
H -0.3 -2.2 -0.1
H 2.1 0.3 1.7
H 0.4 1.8 0.8

Product (Å), at -0.02 eV:
C -1.0 0.4 -1.8
C -0.7 -0.1 -0.4
F -1.9 -0.5 0.2
C 0.2 -1.4 -0.4
O 1.0 -1.2 0.8
N 0.9 0.1 1.2
C 0.0 0.7 0.6
Br 2.7 1.6 3.8
H -1.6 1.3 -1.7
H -0.0 0.8 -2.2
H -1.4 -0.3 -2.4
H 0.9 -1.4 -1.2
H -0.3 -2.3 -0.3
H 2.0 0.8 2.7
H -0.2 1.8 0.8

Bond lengths, start to saddle to product (Å; atoms in order): N6–H14 1.01, 1.02, 2.00; C7–Br8 1.97, 2.79, 4.26; Br8–H14 2.88, 2.77, 1.43